Lowest calculated barriers found (gas phase, no zero-point energy; products apart; from a machine-learned potential)

From FC1=CSCP1Cl
→ Cl.Fc1cscp1: ΔE 16 ± 1 kcal/mol; barrier 46 ± 1 kcal/mol
→ FC1=PCSC1Cl: ΔE 22 ± 1 kcal/mol; barrier 53 ± 1 kcal/mol
→ FC1=CSC(Cl)P1: ΔE 25 ± 1 kcal/mol; barrier 60 ± 1 kcal/mol
→ FC1(C=S)CP1Cl: ΔE 19 ± 1 kcal/mol; barrier 65 ± 2 kcal/mol
→ FC1[C]SCP1Cl: ΔE 42 ± 1 kcal/mol; barrier 66 ± 1 kcal/mol
→ F/C(=P\Cl)C1CS1: ΔE 20 ± 1 kcal/mol; barrier 68 ± 1 kcal/mol
→ C=P1(Cl)SC=C1F: ΔE 37 ± 1 kcal/mol; barrier 68 ± 2 kcal/mol
→ FP(Cl)C1=CSC1: ΔE -9 ± 1 kcal/mol; barrier 81 ± 1 kcal/mol
→ F/C(C=S)=P/CCl: ΔE 41 ± 1 kcal/mol; barrier 83 ± 2 kcal/mol
→ C=C(F)P(Cl)C=S: ΔE 22 ± 1 kcal/mol; barrier 92 ± 2 kcal/mol

From C=C1CCNC1(N)CC
→ C=C(CCN)C(=N)CC: ΔE 7 ± 1 kcal/mol; barrier 54 ± 1 kcal/mol
→ C=C1CCN=C1CC.N: ΔE 3 ± 1 kcal/mol; barrier 57 ± 1 kcal/mol
→ C=C1[CH-]C[NH2+]C1(N)CC: ΔE 51 ± 1 kcal/mol; barrier 67 ± 1 kcal/mol
→ C=C(CCN)/C(N)=C/C: ΔE 8 ± 1 kcal/mol; barrier 70 ± 1 kcal/mol
→ C=NC(N)(CC)C(=C)C: ΔE 14 ± 1 kcal/mol; barrier 75 ± 2 kcal/mol
→ C=C1CCNC1=N.CC: ΔE 6 ± 1 kcal/mol; barrier 86 ± 2 kcal/mol
→ CC[C@]1(N)N2CC[C@]21C: ΔE 28 ± 1 kcal/mol; barrier 90 ± 1 kcal/mol